Isomers by computed energy, kJ/mol (gas phase, no zero-point energy; best shapes found; from a machine-learned potential)

| isomer | energy |
|---|---|
| C=C(CBr)c1cccs1 | 0 |
| C/C(=C/Br)c1cccs1 | 5 ± 3 |
| Br[C@H]1C[C@H]1c1cccs1 | 48 ± 3 |
| Br[C@@H]1[C@H]2[C@@H]1[C@@]21C=CCS1 | 202 ± 3 |

| isomer | energy |
|---|---|
| CC(=O)CCN | 0 |
| C/C(O)=C/CN | 28 ± 2 |
| C=C(O)CCN | 52 ± 2 |
| C/C(O)=C\CN | 57 ± 2 |
| CC1(O)CCN1 | 63 ± 2 |
| C[C@]1(O)C[C@@H]1N | 92 ± 2 |

| isomer | energy |
|---|---|
| C=C=C(O)/C(Cl)=N\C | 0 |
| C/N=C(/Cl)C#CCO | 4 ± 2 |
| C/N=C(Cl)\C=C1/CO1 | 8 ± 2 |
| C=NC(Cl)=C=CCO | 12 ± 2 |
| CNC(Cl)=C=C=CO | 38 ± 2 |
| OCC1=C=C(Cl)NC1 | 60 ± 2 |

| isomer | energy |
|---|---|
| C[C@]1(N)ONC[C@H]1Cl | 0 |
| C=C(N)ONCCCl | 78 ± 2 |
| CC(=[NH2+])O[N-]CCCl | 140 ± 2 |

| isomer | energy |
|---|---|
| CNC(C)CO | 0 |
| COCC(C)N | 15 ± 2 |
| COC(C)CN | 17 ± 2 |
| CO[CH-]C(C)[NH3+] | 310 ± 2 |

| isomer | energy |
|---|---|
| CC(F)CN | 0 |
| CC(N)CF | 6 ± 1 |
| NCCCF | 19 ± 1 |

| isomer | energy |
|---|---|
| C=C1COC(=O)N[SiH]1N | 0 |
| C=C(CO)[SiH](N)N=C=O | 18 ± 3 |
| C=C(C=O)[SiH](N)NC=O | 39 ± 3 |
| C=C1COC(=N)O[SiH]1N | 41 ± 3 |
| C=C1COC(O)=N[SiH]1N | 58 ± 3 |
| C[C@]12COC(=O)N1[Si@@H]2N | 112 ± 3 |
| C[C@]12COC(=O)N[Si@H]1N2 | 137 ± 3 |

| isomer | energy |
|---|---|
| CC(C=S)CCl | 0 |
| S=CCCCCl | 1 ± 2 |
| CC(S)/C=C/Cl | 7 ± 2 |
| SC/C=C/CCl | 8 ± 2 |
| S[C@H]1CC[C@@H]1Cl | 13 ± 2 |
| SCC/C=C/Cl | 14 ± 2 |
| S[C@H]1C[C@@H]1CCl | 32 ± 2 |

| isomer | energy |
|---|---|
| C=C(C)POC=O | 0 |
| C=C1COCOP1 | 72 ± 2 |
| C=C(COC)P=O | 83 ± 2 |
| P=C1COCOC1 | 136 ± 2 |

| isomer | energy |
|---|---|
| C=C(CC)[C@H]1C[C@@H]1c1ccc(Cl)cc1 | 0 |
| C=C(CC1CCC1)c1ccc(Cl)cc1 | 1 ± 4 |
| Clc1ccc([C@H]2C[C@@H]2C2CCC2)cc1 | 31 ± 4 |